Calculated reactions, lowest barriers found (gas phase, electronic energies; reactants and products apart; closed-shell steps only; machine-learned potential)

C=C1CSP1C.C[C@@H]1S[C@H]1O
* C[C@@H](C=O)SP(C)[C@]1(C)CS1, activation energy 119 ± 4 kJ/mol   reaction energy -129 ± 3 kJ/mol
* C[C@@H]1S[C@H]1OC[C@H]1CSP1C, activation energy 206 ± 3 kJ/mol   reaction energy -67 ± 3 kJ/mol  (addition)
* C[C@@H]1S[C@H]1OC[C@@H]1CSP1C, activation energy 209 ± 3 kJ/mol   reaction energy -64 ± 3 kJ/mol  (addition)

* * *

CC(/C(N)=C/O)=C(/N)O
* C/C(C(=N)O)=C(\N)CO, activation energy 96 ± 3 kJ/mol   reaction energy -39 ± 3 kJ/mol  ([1,5] hydrogen shift)
* CC(/C(N)=C/O)=C(/[NH3+])[O-], activation energy 160 ± 3 kJ/mol   reaction energy 69 ± 3 kJ/mol  ([1,3] hydrogen shift)
* CC(C(N)=O)/C(N)=C/O, activation energy 207 ± 3 kJ/mol   reaction energy -93 ± 3 kJ/mol  ([1,3] hydrogen shift)
* CC(=C=N)/C(N)=C/O.O, activation energy 269 ± 3 kJ/mol   reaction energy 93 ± 3 kJ/mol  (loss of water)
* C[C@]1(C(=N)O)[C@H](N)[C@@H]1O, activation energy 272 ± 3 kJ/mol   reaction energy 27 ± 3 kJ/mol
* CC(C(=N)O)/C(N)=C/O, activation energy 275 ± 3 kJ/mol   reaction energy -36 ± 3 kJ/mol  ([1,3] hydrogen shift)
* C[C@@]1([C@H](N)O)C(=N)[C@@H]1O, activation energy 298 ± 3 kJ/mol   reaction energy 114 ± 3 kJ/mol

* * *

C[BH2-]/[O+]=C/C(C)=O
* BOC(C)C(C)=O, activation energy 96 ± 2 kJ/mol   reaction energy -170 ± 2 kJ/mol  ([1,3] shift of a group)
* BC.CC(O)=C=O, activation energy 282 ± 2 kJ/mol   reaction energy 130 ± 2 kJ/mol
* C=C1OC1[OH+][BH2-]C, activation energy 283 ± 2 kJ/mol   reaction energy 153 ± 2 kJ/mol

* * *

C/C(C=N)=N\S.FC(=S)/N=C\Cl
* C[C@@]1(C=N)SC(F)=N[C@H](Cl)N1S, activation energy 69 ± 4 kJ/mol   reaction energy -82 ± 4 kJ/mol  ([4+2] cycloaddition)
* C[C@@]1(C=N)SC(F)=N[C@@H](Cl)N1S, activation energy 74 ± 4 kJ/mol   reaction energy -80 ± 4 kJ/mol  ([4+2] cycloaddition)
* C/C(=N\S)[C@@H]1NSC(F)=N[C@H]1Cl, activation energy 107 ± 4 kJ/mol   reaction energy -102 ± 4 kJ/mol  ([4+2] cycloaddition)
* C[C@@]1(C=N)[C@@H](Cl)N=C(F)SN1S, activation energy 122 ± 4 kJ/mol   reaction energy -44 ± 4 kJ/mol  ([4+2] cycloaddition)
* C/C(C=N)=N\SS/C(F)=N\CCl, activation energy 151 ± 9 kJ/mol   reaction energy -83 ± 4 kJ/mol  (addition)
* N=C/C(CC(Cl)/N=C(/F)S)=N/S, activation energy 177 ± 4 kJ/mol   reaction energy -75 ± 4 kJ/mol  (addition)

* * *

N/C(=C/[SiH3])C(N)O
* C=C(N)C(N)O[SiH3], activation energy 150 ± 2 kJ/mol   reaction energy -79 ± 2 kJ/mol
* N.N/C(C=O)=C/[SiH3], activation energy 159 ± 2 kJ/mol   reaction energy 36 ± 2 kJ/mol  (loss of ammonia)
* NC1=C[SiH2]NC1O.[H][H], activation energy 209 ± 2 kJ/mol   reaction energy -20 ± 2 kJ/mol  (loss of hydrogen)
* N=C/C(N)=C\[SiH3].O, activation energy 233 ± 2 kJ/mol   reaction energy 41 ± 2 kJ/mol  (loss of water)
* N=C(C[SiH3])C(N)O, activation energy 275 ± 2 kJ/mol   reaction energy -5 ± 2 kJ/mol  ([1,3] hydrogen shift)

* * *

C[SiH2]C1=C(C)CC1
* C=C(C)C(=C)[SiH2]C, activation energy 154 ± 2 kJ/mol   reaction energy -20 ± 2 kJ/mol  (ring opening)
* C=C.CC#C[SiH2]C, activation energy 295 ± 9 kJ/mol   reaction energy 100 ± 2 kJ/mol  (retro-[2+2] cycloaddition)
* C.CC1=CCC1=[SiH2], activation energy 395 ± 2 kJ/mol   reaction energy 204 ± 2 kJ/mol  (loss of methane)

* * *

CNC(C)(O)/C(F)=C\O
* CN/C(C)=C(\F)C=O.O, activation energy 98 ± 3 kJ/mol   reaction energy 1 ± 3 kJ/mol  (loss of water)
* CN/C(C)=C(/F)C=O.O, activation energy 100 ± 3 kJ/mol   reaction energy -13 ± 3 kJ/mol  (loss of water)
* CC(=O)/C(F)=C\O.CN, activation energy 183 ± 3 kJ/mol   reaction energy 10 ± 3 kJ/mol  (loss of methylamine)
* C=C(NC)/C(F)=C\O.O, activation energy 248 ± 3 kJ/mol   reaction energy 45 ± 3 kJ/mol  (loss of water)
* CNC(C)(O)C#CO.F, activation energy 329 ± 3 kJ/mol   reaction energy 148 ± 3 kJ/mol  (loss of hydrogen fluoride)

* * *

C/C(F)=C(/F)Br.NOC1N=C1S
* C[C@@](F)([C@@H](F)Br)N1C(=S)[C@H]1ON, activation energy 120 ± 4 kJ/mol   reaction energy -128 ± 4 kJ/mol  (addition)
* C[C@@H](F)[C@@](F)(Br)N1C(=S)[C@H]1ON, activation energy 134 ± 4 kJ/mol   reaction energy -134 ± 4 kJ/mol  (addition)
* C[C@@H](F)[C@@](F)(Br)N1C(=S)[C@@H]1ON, activation energy 136 ± 4 kJ/mol   reaction energy -132 ± 4 kJ/mol  (addition)
* C[C@@](F)([C@@H](F)Br)N1C(S)=C1ON, activation energy 191 ± 4 kJ/mol   reaction energy 27 ± 4 kJ/mol  (addition)

* * *

C=CC(C)(F)C(=O)/C(O)=C/C
* C=C[C@@](C)(F)[C@]1(O)C(=O)[C@H]1C, activation energy 161 ± 3 kJ/mol   reaction energy 127 ± 3 kJ/mol
* C=CC(=C)C(=O)/C(O)=C/C.F, activation energy 274 ± 3 kJ/mol   reaction energy 41 ± 3 kJ/mol  (loss of hydrogen fluoride)
* C/C=C1\OCCC(C)(F)C1=O, activation energy 285 ± 3 kJ/mol   reaction energy -35 ± 3 kJ/mol
* C=CC(C)(F)C(=O)C(=O)CC, activation energy 336 ± 3 kJ/mol   reaction energy -11 ± 3 kJ/mol
* C=CC(C)(F)C=O.CC=C=O, activation energy 449 ± 3 kJ/mol   reaction energy 108 ± 3 kJ/mol

* * *

C[C@@]12CN(C[C@@H]1SN=C=O)O2
* CC12C[N+]3=[S-](N=C=O)(O1)C2C3, activation energy 118 ± 3 kJ/mol   reaction energy 33 ± 3 kJ/mol
* C=NCC(SN=C=O)C(C)=O, activation energy 124 ± 9 kJ/mol   reaction energy -181 ± 3 kJ/mol
* CC12CN(CC1=S)O2.N=C=O, activation energy 280 ± 3 kJ/mol   reaction energy 22 ± 3 kJ/mol  (loss of isocyanic acid)
* C=C1CN(O)CC1SN=C=O, activation energy 282 ± 3 kJ/mol   reaction energy -46 ± 3 kJ/mol
* CC1=CN(CCSN=C=O)O1, activation energy 296 ± 3 kJ/mol   reaction energy 45 ± 3 kJ/mol
* C[C@@]12[CH-]N(C[C@@H]1SN=C=O)[OH+]2, activation energy 336 ± 3 kJ/mol   reaction energy 332 ± 3 kJ/mol  (hydrogen shift)

* * *

CC[C@@](C)(O)[C@@H](Cl)ON
* CC[C@H](ON)[C@@](C)(O)Cl, activation energy 254 ± 3 kJ/mol   reaction energy 4 ± 3 kJ/mol
* C/C=C(/C)C(Cl)ON.O, activation energy 312 ± 3 kJ/mol   reaction energy 66 ± 3 kJ/mol  (loss of water)

* * *

C[C@@H](S)[C@](O)(S)C(=O)S
* C[C@@H](S)[C@]1(O)S[C@]1(O)S, activation energy 137 ± 3 kJ/mol   reaction energy 56 ± 3 kJ/mol
* C[C@@H](S)[C@](O)(S)C(O)=S, activation energy 148 ± 3 kJ/mol   reaction energy 21 ± 3 kJ/mol  ([1,3] hydrogen shift)
* CC(S)C(=S)C(=O)S.O, activation energy 152 ± 3 kJ/mol   reaction energy 49 ± 3 kJ/mol  (loss of water)
* CC(S)C(=O)C(=O)S.S, activation energy 204 ± 3 kJ/mol   reaction energy 43 ± 3 kJ/mol  (loss of hydrogen sulfide)
* C[C@@H](S)[C@]1(O)SC1=O.S, activation energy 217 ± 3 kJ/mol   reaction energy 105 ± 3 kJ/mol  (loss of hydrogen sulfide)